Calculated reactions, lowest barriers found (gas phase, electronic energies; relative to separate molecules; products apart, ions in contact; closed-shell steps only; from a machine-learned potential)

reaction, barrier, reaction energy (eV)
CNC#CCC1=CCC1>>CN=C=C1CC12CCC2  2.07 ± 0.03  0.02 ± 0.03
CNC#CCC1=CCC1>>CN/C=C1\CC12C=CC2  2.24 ± 0.03  0.11 ± 0.03
CNC#CCC1=CCC1>>CN[C]/C=C\C1=CCC1  2.59 ± 0.03  0.32 ± 0.03
C=NO[C@@H]1O[C@H]1N(C)C=O>>C=NC(OC=O)N(C)C=O  1.70 ± 0.09  -2.60 ± 0.03
C=NO[C@@H]1O[C@H]1N(C)C=O>>C=NOC(C=O)N(C)C=O  2.08 ± 0.03  -0.77 ± 0.03
C=NO[C@@H]1O[C@H]1N(C)C=O>>C=NOCC(=O)N(C)C=O  2.11 ± 0.03  -1.22 ± 0.03
C=C(C)N(C)/C(C)=C/N>>C#CC.C/N=C(\C)CN  3.22 ± 0.03  1.39 ± 0.03
C[C@@H]1NNN[C@]1(Cl)Br>>Br.CC1NNN=C1Cl  1.00 ± 0.03  0.39 ± 0.03
C[C@@H]1NNN[C@]1(Cl)Br>>Br.CC(N=N)C(=N)Cl  1.24 ± 0.03  0.09 ± 0.03
C[C@@H]1NNN[C@]1(Cl)Br>>CC([NH+]=N)C(=N)Br.[Cl-]  1.29 ± 0.03  0.35 ± 0.03
C[C@@H]1NNN[C@]1(Cl)Br>>CC1NNN=C1Br.Cl  1.29 ± 0.02  0.34 ± 0.02
CNN(C)CON>>C=NCON.CN  2.89 ± 0.02  -0.13 ± 0.02
CNN(C)CON>>C=N.CNCON  3.11 ± 0.02  -0.18 ± 0.02
CNN(C)CON>>CNCN(C)ON  3.56 ± 0.02  0.38 ± 0.02
CC#CCSS.O=C(Cl)C1=CC1>>CC(=C=CSS)[C@@H]1C[C@H]1C(=O)Cl  0.68 ± 0.04  -2.44 ± 0.04
C=C/C=C(\C)P(O)C(=C)C>>C[C@@]12C=CCC[C@@]1(C)P2O  2.26 ± 0.03  0.82 ± 0.03
C=C/C=C(\C)P(O)C(=C)C>>C=C/C=C(\C)P=O.C=CC  2.90 ± 0.03  0.80 ± 0.03
C=C/C=C(\C)P(O)C(=C)C>>C#CC.C=CC/C(C)=P/O  2.97 ± 0.03  1.80 ± 0.03
C=C/C=C(\C)P(O)C(=C)C>>C=C[C@@H]1C[C@@H](C)P(O)C1=C  3.09 ± 0.09  -0.47 ± 0.03
C1=C2CNC(CC1)N2>>C=CNCC(=N)C=C  1.70 ± 0.03  -0.50 ± 0.02
C1=C2CNC(CC1)N2>>C1=C2CNC(C[CH-]1)[NH2+]2  2.06 ± 0.02  1.13 ± 0.02
C1=C2CNC(CC1)N2>>C1C[C@@H]2N[C@@]3(C1)CN23  3.47 ± 0.09  0.84 ± 0.02
C1=C2CNC(CC1)N2>>CC/C=C1/CN=CN1  4.08 ± 0.02  -1.33 ± 0.02
C[C@@H]1[C@H](CN)C=C[Si@@]1(C)O>>C=N.C[C@@H]1C=CC[Si@@]1(C)O  2.33 ± 0.03  1.01 ± 0.03
C[C@@H]1[C@H](CN)C=C[Si@@]1(C)O>>C[C@@H]1[C@@H]2CN[C@@H](C2)[Si@@]1(C)O  3.20 ± 0.09  0.00 ± 0.03
C[C@@H]1[C@H](CN)C=C[Si@@]1(C)O>>C=N.C[C@@H]1CC=C[Si@@]1(C)O  4.31 ± 0.03  1.00 ± 0.03
S=C=C=NC1CCOC1>>C1=CCOC1.N#CC=S  1.36 ± 0.09  -0.43 ± 0.09
S=C=C=NC1CCOC1>>C1=COCC1.N#CC=S  1.45 ± 0.09  -0.58 ± 0.09
S=C=C=NC1CCOC1>>[S-]C=C=[N+]=C1CCOC1  2.02 ± 0.09  0.08 ± 0.09
S=C=C=NC1CCOC1>>S=CC1=N[C@@H]2CO[C@H]1C2  2.29 ± 0.09  -1.46 ± 0.09
S=C=C=NC1CCOC1>>C=C.S=C=C1N=CCO1  2.52 ± 0.09  0.39 ± 0.09
S=C=C=NC1CCOC1>>S=C=C1CCOCC=N1  3.24 ± 0.09  -0.65 ± 0.09
CC1=NN(CO)[C@@H](F)[C@H]1CP>>C=O.CC1=NN[C@@H](F)[C@H]1CP  2.20 ± 0.03  0.82 ± 0.03
CC1=NN(CO)[C@@H](F)[C@H]1CP>>C=O.C[C@H]1N=N[C@@H](F)[C@H]1CP  2.60 ± 0.03  1.36 ± 0.03
CC1=NN(CO)[C@@H](F)[C@H]1CP>>CC(=N)[C@H](CP)[C@H](F)/N=C/O  3.61 ± 0.03  -0.48 ± 0.03
NOC(N)(N)OC=O>>N=C(N)ON.O=CO  0.43 ± 0.02  0.29 ± 0.02